Easiest reactions found, calculated (electronic energies, gas phase; reactants and products apart; from a machine-learned potential)

reactant: CCC(=S)BS.FC(=S)C[SiH3]
product: CCC1(S[SiH2]CC(F)=S)[BH2-][SH+]1
barrier: 0.29 ± 0.03 eV
reaction energy: -0.75 ± 0.03 eV

reactant: CCC(=S)BS.FC(=S)C[SiH3]
product: CCC(BS)SS/C(F)=C/[SiH3]
barrier: 0.64 ± 0.03 eV
reaction energy: -0.67 ± 0.03 eV

reactant: CCC(=S)BS.FC(=S)C[SiH3]
product: CCC1=[B-](S)[S+]1SC(F)C[SiH3]
barrier: 0.82 ± 0.03 eV
reaction energy: -0.26 ± 0.03 eV

reactant: CCC(=S)BS.FC(=S)C[SiH3]
product: C/C=C(/BS)SC(F)(S)C[SiH3]
barrier: 0.93 ± 0.03 eV
reaction energy: -0.65 ± 0.03 eV


reactant: C=C([SiH3])C#N.S=C1CC=NP1
product: N#CC([SiH3])CSc1ccn[pH]1
barrier: 0.80 ± 0.03 eV
reaction energy: -1.24 ± 0.03 eV

reactant: C=C([SiH3])C#N.S=C1CC=NP1
product: [SiH3]C1=C=NC2(CC=NP2)SC1
barrier: 0.84 ± 0.03 eV
reaction energy: 0.41 ± 0.03 eV


reactant: CSC(=S)[C@]1(C)C[C@@H](F)C1=S
product: CS/C(S)=C(\C)CC(F)=C=S
barrier: 1.69 ± 0.03 eV
reaction energy: 0.83 ± 0.03 eV

reactant: CSC(=S)[C@]1(C)C[C@@H](F)C1=S
product: CSC(=S)[C@]1(C)CC(=S)[C@H]1F
barrier: 2.05 ± 0.03 eV
reaction energy: -0.02 ± 0.03 eV

reactant: CSC(=S)[C@]1(C)C[C@@H](F)C1=S
product: CS[C@@H]1SSC2=C(F)C[C@]21C
barrier: 2.69 ± 0.04 eV
reaction energy: 0.13 ± 0.03 eV

reactant: CSC(=S)[C@]1(C)C[C@@H](F)C1=S
product: CSC(=S)C1(C)C=CC1=S.F
barrier: 2.96 ± 0.03 eV
reaction energy: 0.49 ± 0.03 eV


reactant: C/C=C(/O)N=O.OC1=CCN1
product: C/C=C(/O)N(O)C1CNC1=O
barrier: 0.19 ± 0.04 eV
reaction energy: -2.09 ± 0.03 eV

reactant: C/C=C(/O)N=O.OC1=CCN1
product: C/C=C(/O)NOC1CN=C1O
barrier: 1.10 ± 0.03 eV
reaction energy: -1.13 ± 0.03 eV


reactant: C=C/N=C(/Cl)C=C
product: C=C=N/C(Cl)=C\C
barrier: 1.79 ± 0.02 eV
reaction energy: 0.26 ± 0.02 eV

reactant: C=C/N=C(/Cl)C=C
product: Cl[C@]12C[C@H]1CC=N2
barrier: 1.97 ± 0.09 eV
reaction energy: -0.33 ± 0.02 eV

reactant: C=C/N=C(/Cl)C=C
product: CC1C=CC(Cl)=N1
barrier: 3.47 ± 0.02 eV
reaction energy: -1.03 ± 0.02 eV


reactant: C=C(S)C(=S)/N=C\C
product: C=C/N=C(\S)C(=C)S
barrier: 1.24 ± 0.02 eV
reaction energy: 0.22 ± 0.02 eV

reactant: C=C(S)C(=S)/N=C\C
product: C=C1SC(C)NC1=S
barrier: 2.06 ± 0.02 eV
reaction energy: -1.07 ± 0.02 eV